Addition, calculated barrier and reaction energy (gas phase, no zero-point energy; relative to separate molecules; closed-shell steps only; ±4 kJ/mol)

barrier, reaction energy in kJ/mol
- CC(N)=C=C=S.Oc1n[nH]nc1F → CC(N)(C#CS)n1nc(O)c(F)n1: 163, -13
- CNN1[C@H]2B[C@H]21.C[C@H](F)[C@@H]1CN1 → CNN1C2[BH-]([NH+]3CC3C(C)F)C21: 8, -119
- C=C1CC1(Cl)Cl.C=NC(=S)Cl → S/C(Cl)=N\C/C=C1\CC1(Cl)Cl: 89, -102
- CC(=N)C#CBr.CNCC(C)=S → C=C(CNC)SC(C)(N)C#CBr: 99, -35
- C=C1CC(F)O1.CCN=C=S → CC/N=C(/S)CC1=CC(F)O1: 165, 29
- FC1CSC1=S.O[C@@H]1[C@H]2[C@@H](O)[C@@H]12 → O[C@H]1[C@H]2[C@H](OS[C@H]3SC[C@@H]3F)[C@@H]12: 237, 14